Isomers by computed energy, kcal/mol (electronic energies, gas phase; best shapes found; ±0.6 kcal/mol)

C=C(O)CNC(C)=O  0.0
C=C(O)CN(C)C=O  14.2
C=C(O)/C=N/C(C)O  20.5
C=CN(O)CC(=C)O  67.7
C=C(O)CN1OC1C  69.7

---

CO/C(Br)=C/F  0.0
CO/C=C(/F)Br  2.3
C=[O+][C-](Br)CF  40.2

---

C[BH-](C#[O+])C(=O)C(=N)CO  0.0
C[B-]1(C=O)[NH+]=C(CO)C1=O  9.6
C[B-]1(C=O)[NH2+]C2(CO2)C1=O  25.6

---

CC(=O)OC(C)F  0.0
CC(=O)CC(O)F  7.8
C[C@]1(O)C[C@@H](F)O1  22.4